Partners for CP(C)CO: lowest calculated barriers found (gas phase, electronic energies; reactants and products apart; closed-shell steps only)

- dimethylborane → CB(C)C(O)P(C)C.[H][H] (barrier 1.30 ± 0.02 eV, reaction energy +0.01 ± 0.02 eV)
- methyl vinyl ether → COC(C)OCP(C)C (barrier 1.90 ± 0.03 eV, reaction energy -0.91 ± 0.03 eV)
- hydroxyborane → CP(CO)CBO.[H][H] (barrier 1.96 ± 0.02 eV, reaction energy -0.06 ± 0.02 eV)
- isoprene → C=C(C)[C@H](C)[C@@H](O)P(C)C (barrier 2.15 ± 0.09 eV, reaction energy -1.02 ± 0.03 eV)
- methylamine → C.CNP(C)CO (barrier 2.79 ± 0.02 eV, reaction energy -0.35 ± 0.02 eV)
- formonitrile oxide → C#N.CPC.O=CO (barrier 3.53 ± 0.09 eV, reaction energy -2.37 ± 0.02 eV)